Calculated reaction path (gas phase, electronic energies; ±0.015 eV)

C=C=C=C(C)/C=C/C → C=C=C1C(C)=CC1C (ring closure (ring of 4))

Start (Å)
C -2.645 -1.997 1.710
C -1.497 -1.478 1.304
C -0.400 -0.983 0.920
C 0.753 -0.466 0.501
C 2.062 -0.950 1.060
C 0.817 0.584 -0.518
C -0.237 1.217 -1.049
C -0.144 2.278 -2.094
H -3.584 -1.657 1.298
H -2.668 -2.772 2.463
H 1.909 -1.701 1.829
H 2.622 -0.116 1.486
H 2.675 -1.380 0.266
H 1.815 0.854 -0.850
H -1.229 0.946 -0.700
H -0.588 3.209 -1.741
H 0.890 2.473 -2.370
H -0.691 1.986 -2.992

Saddle point (Å), 1.52 eV above the start
C -2.525 -1.781 0.687
C -1.374 -1.130 0.694
C -0.300 -0.441 0.639
C 1.091 -0.298 0.537
C 2.135 -1.067 1.280
C 1.215 0.737 -0.367
C -0.050 1.391 -0.418
C -0.672 1.870 -1.690
H -3.047 -1.984 -0.239
H -2.968 -2.143 1.604
H 1.741 -2.014 1.643
H 2.507 -0.501 2.133
H 2.981 -1.270 0.624
H 2.053 0.948 -1.021
H -0.425 1.806 0.506
H -1.230 2.796 -1.560
H 0.091 2.015 -2.456
H -1.365 1.117 -2.072

Product (Å), 0.00 eV from the start
C -2.468 -1.043 1.336
C -1.364 -0.501 0.886
C -0.274 0.035 0.408
C 1.151 -0.334 0.319
C 1.895 -1.505 0.845
C 1.458 0.772 -0.392
C 0.034 1.319 -0.389
C -0.673 1.458 -1.722
H -3.058 -1.702 0.713
H -2.823 -0.851 2.340
H 1.409 -2.434 0.545
H 1.918 -1.488 1.935
H 2.918 -1.512 0.478
H 2.378 1.146 -0.818
H -0.086 2.219 0.217
H -1.739 1.629 -1.575
H -0.270 2.296 -2.291
H -0.550 0.549 -2.312

Bond lengths, start to saddle to product (Å; atoms in order): C3–C7 2.96, 2.13, 1.54